Loss of ketene: 12 computed examples (gas phase, no zero-point energy; products apart; closed-shell steps only)

(barrier, reaction energy; kJ/mol)
C#COC(C)(C)S → C=C=O.CC(C)=S: 92 ± 2, -79 ± 2
C#CO/C(C)=N\O → C=C=O.CC#[N+][O-]: 147 ± 2, -50 ± 2
C=C(O)C(C=O)SCC → C=C=O.CCS/C=C\O: 177 ± 3, 76 ± 3
C=CC(F)N(/C=C/F)C(C)=O → C=C=O.C=CC(F)/N=C/CF: 242 ± 3, 137 ± 3
C=C(CC(C)=O)C(C)C → C=C(C)C(C)C.C=C=O: 271 ± 2, 115 ± 2
CC(=O)C(=S)C#CC(C)F → C=C=O.CC(F)C=C=C=S: 272 ± 3, 107 ± 3
CC(=O)O[C@@H]1[C@H]2C[C@H]21 → C=C=O.O[C@H]1[C@@H]2C[C@H]12: 316 ± 1, 155 ± 1
CC(=O)O[C@H]1[C@H]2C[C@H]21 → C=C=O.O[C@@H]1[C@@H]2C[C@H]12: 317 ± 1, 166 ± 1
CC(=O)O[Si](C)(N)[SiH3] → C=C=O.C[Si](N)(O)[SiH3]: 320 ± 2, 164 ± 2
C=C(C/C(S)=C\C)OC → C=C(S)C(C)C.C=C=O: 325 ± 3, 31 ± 3
CC(=O)[C@@H]1[C@@H]2[C@H](Br)[C@H]12 → BrC1[C@H]2C[C@H]12.C=C=O: 373 ± 2, 103 ± 2
CC(=O)C[C@@H]1[C@@H]2C[C@H]12 → C=C=O.C[C@@H]1[C@@H]2C[C@H]12: 382 ± 1, 117 ± 1